[1,2] shift of a group, calculated (gas phase, electronic energies; closed-shell steps only; machine-learned potential)

reaction energy, barrier in kcal/mol
CCCOCP(C)Cl → C=P(C)(Cl)OCCC: -1.6 ± 0.6, 70.5 ± 0.6
CON(C)P(C)/C(C)=C1/CN1 → CN=P(C)(OC)/C(C)=C1/CN1: -49.5 ± 0.8, 48.0 ± 2.1
CP(C)COONSO → CP(C)CO[NH+]([O-])SO: -6.6 ± 0.6, 17.3 ± 2.1
C=C(O)C(=O)PCCl → C=C(O)C(=O)[PH](=C)Cl: 13.8 ± 0.6, 56.7 ± 0.6
O=NC1=C=C(N=O)C12CC2 → O=[N+]=C=C1/C(=N/[O-])C12CC2: -25.3 ± 2.1, 11.5 ± 2.1
C/C=C(\S)C(C)C(C)(C)ON → C/C=C(\S)C(C)C(C)(C)[NH2+][O-]: 13.5 ± 0.8, 61.8 ± 2.1